Easiest reactions found, calculated (gas phase, electronic energies; closed-shell steps only; machine-learned potential, ±0.8 kcal/mol)

CC/C(N)=C(/O)C[SiH](Cl)SC
  CCC(=N)[C@@H](O)C[Si@@H](Cl)SC   Ea = 61.5 kcal/mol; energy change 0.9 kcal/mol